Calculated relative energies of isomers, kJ/mol (electronic energies, gas phase; best shapes found)

isomer,energy
CC1=NCCC1C(=S)C(O)O,0
C=NC(C)C(=C)C(S)=C(O)O,92 ± 3
C=NC(C)C(=C)C(=S)C(O)O,100 ± 3
C=N[C@@H](C)[C@]1(C)O[C@@H](O)C1=S,131 ± 3

---

isomer,energy
C=C/C(N)=C\CCC=O,0
C=C[C@@]1(N)CC[C@H]2O[C@H]21,30 ± 3
C=CC(N)(C=C)CC=O,34 ± 3
C=CC(N)(C=C)C1CO1,124 ± 3

---

isomer,energy
CC1=CC(F)(F)CC1,0
CC1(F)C=C(F)CC1,33 ± 2
C[C@@]12CC[C@]1(F)[C@@H]2F,180 ± 2

---

isomer,energy
C/C(C#CF)=C/C#N,0
C=C(C#CF)CC#N,15 ± 2
CC1=C=C(F)N=C=C1,81 ± 9
CC(=C=C=N)C#CF,166 ± 2

---

isomer,energy
C=C/N=C\C(C)O,0
C=C=NCC(C)O,7 ± 2
C[C@H](O)[C@@H]1CC1=N,45 ± 2
C=C1N[C@@H]1[C@H](C)O,71 ± 2
C[C@H](O)[C@@H]1[C@H]2CN12,92 ± 2

---

isomer,energy
CC1(C)CSC1(C)N,0
C=C(C)C(C)(N)SC,34 ± 2
C=C(C)C(N)CSC,49 ± 2

---

isomer,energy
NC(=O)CNC(N)F,0
N=C(O)CNC(N)F,50 ± 2
N/C=N\C(N)(O)CF,71 ± 2
N[C@@H](F)N1C[C@@]1(N)O,147 ± 2
[CH2-]/[N+](=C(\N)O)C(N)F,291 ± 2

---

isomer,energy
CO/N=C/CC(=O)F,0
CON/C=C/C(=O)F,25 ± 2
CONC1C=C(F)O1,199 ± 2

---

isomer,energy
ClC1=NCCC(Br)S1,0
S=C(Cl)N1CCC1Br,59 ± 2
C=CC(Br)/N=C(\S)Cl,88 ± 2
S/C(Cl)=N\C/C=C/Br,98 ± 2

---

isomer,energy
N=COC1=CC(=O)CN1,0
N=COc1cc(O)c[nH]1,29 ± 3
N[C@@H]1OC2=NCC(=O)[C@@H]21,108 ± 3
N=COC1=CC2(O)CN12,266 ± 3
N=C[OH+]C1=NCC([O-])=C1,288 ± 3